Calculated reactions (gas phase, no zero-point energy; relative to separate molecules; closed-shell steps only; from a machine-learned potential)

reactant: C#C/C(C#CNC)=C1\OC1=O
product: C=C1C(=C=NC)/C1=C1/OC1=O
barrier: 48.7 ± 0.8 kcal/mol

reactant: C#C/C(C#CNC)=C1\OC1=O
product: C#CC(=C=C=NC)C1OC1=O
barrier: 65.6 ± 0.8 kcal/mol

reactant: C=C(C)C1NS1.FC1=NCC1
product: CC1=CNSC2(F)CCN2C1
barrier: 25.9 ± 0.8 kcal/mol

reactant: C=C(C)C1NS1.FC1=NCC1
product: C=C(C[C@]1(F)CCN1)[C@H]1NS1
barrier: 29.8 ± 0.8 kcal/mol

reactant: C=C(C)C1NS1.FC1=NCC1
product: C[C@H](C[C@]1(F)CC=N1)[C@H]1NS1
barrier: 34.0 ± 0.8 kcal/mol

reactant: C=C(C)C1NS1.FC1=NCC1
product: C[C@H](C[C@@]1(F)CC=N1)[C@@H]1NS1
barrier: 35.0 ± 0.8 kcal/mol

reactant: C=C(C)C1NS1.FC1=NCC1
product: CC(C)([C@H]1NS1)[C@@]1(F)CC=N1
barrier: 36.7 ± 0.8 kcal/mol

reactant: C=C(C)C1NS1.FC1=NCC1
product: CC(C)([C@H]1NS1)[C@]1(F)CC=N1
barrier: 36.7 ± 0.8 kcal/mol

reactant: C=C(C)C1NS1.FC1=NCC1
product: C/C(CC1(F)CCN1)=C1/NS1
barrier: 38.6 ± 0.8 kcal/mol

reactant: C=C(C)C1NS1.FC1=NCC1
product: C/C(CN1CCC1F)=C1/NS1
barrier: 50.3 ± 0.8 kcal/mol

reactant: BC1=N[C@H](O)[C@H]2O[C@@H]12
product: BC(=C/C=O)/N=C/O
barrier: 40.8 ± 0.6 kcal/mol

reactant: BC1=N[C@H](O)[C@H]2O[C@@H]12
product: BC1=CO[C@@H]2[C@@H](O)N12
barrier: 49.4 ± 2.1 kcal/mol

reactant: BC1=N[C@H](O)[C@H]2O[C@@H]12
product: [BH2-]=C1[NH+]=C(O)[C@H]2O[C@@H]12
barrier: 50.2 ± 0.6 kcal/mol

reactant: BC1=N[C@H](O)[C@H]2O[C@@H]12
product: BC1=COCC(O)=N1
barrier: 54.4 ± 0.6 kcal/mol

reactant: BC1=N[C@H](O)[C@H]2O[C@@H]12
product: BC1=CC(O)C(O)=N1
barrier: 59.0 ± 0.6 kcal/mol

reactant: BC1=N[C@H](O)[C@H]2O[C@@H]12
product: BC1=NC(O)CC1=O
barrier: 60.9 ± 2.1 kcal/mol

reactant: C[Si@H]1NO[C@]1(C)N
product: C=C(N)[SiH](C)NO
barrier: 34.5 ± 0.6 kcal/mol

reactant: C[Si@H]1NO[C@]1(C)N
product: C/C(N)=[Si](/C)NO
barrier: 60.2 ± 0.5 kcal/mol

reactant: C[Si](C)(C)CNC(=O)CC#N
product: C[Si](C)(C)CN/C(O)=C\C#N
barrier: 57.2 ± 0.8 kcal/mol

reactant: C[Si](C)(C)CNC(=O)CC#N
product: C=C=N.C[Si](C)(C)CN=C=O
barrier: 64.2 ± 0.8 kcal/mol

reactant: C[Si](C)(C)CNC(=O)CC#N
product: C[Si](C)(C)C[NH2+]/C([O-])=C\C#N
barrier: 70.8 ± 0.8 kcal/mol

reactant: C[Si](C)(C)CNC(=O)CC#N
product: CC#N.C[Si](C)(C)CN=C=O
barrier: 81.2 ± 0.8 kcal/mol

reactant: C[Si](C)(C)CNC(=O)CC#N
product: C[Si](C)(C)CNC(=O)C=C=N
barrier: 88.9 ± 0.8 kcal/mol

reactant: CC(C)=C(C)C(=S)C=S
product: CC1=C(C=S)SC1(C)C
barrier: 25.8 ± 0.6 kcal/mol

reactant: CC(C)=C(C)C(=S)C=S
product: C=C(C)/C(C)=C(\S)C=S
barrier: 28.4 ± 0.6 kcal/mol

reactant: CC(C)=C(C)C(=S)C=S
product: C=C1C(=S)CSC1(C)C
barrier: 54.5 ± 2.1 kcal/mol

reactant: O=C(Cc1ccco1)NCF
product: C=NC(=O)Cc1ccco1.F
barrier: 57.3 ± 0.8 kcal/mol

reactant: O=C(Cc1ccco1)NCF
product: O=C1CC2(C=CCO2)N1CF
barrier: 63.5 ± 0.8 kcal/mol

reactant: O=C(Cc1ccco1)NCF
product: [O-]/C(=C/c1ccco1)[NH2+]CF
barrier: 77.7 ± 0.8 kcal/mol

reactant: O=C(Cc1ccco1)NCF
product: O=C(C=C=C/C=C\O)NCF
barrier: 83.5 ± 0.8 kcal/mol

reactant: O=C(Cc1ccco1)NCF
product: Cc1ccco1.O=C=NCF
barrier: 89.2 ± 0.8 kcal/mol

reactant: C=C(C)CNC(=O)CS(C)=O
product: C=C(C)C/N=C(\O)CS(C)=O
barrier: 46.0 ± 0.8 kcal/mol

reactant: C=C(C)CNC(=O)CS(C)=O
product: C=C(C)CN/C([O-])=C\[S+](C)O
barrier: 51.0 ± 0.8 kcal/mol

reactant: C=C(C)CNC(=O)CS(C)=O
product: C=C(C)CNC(=O)C[S+]([CH2-])O
barrier: 53.5 ± 0.8 kcal/mol

reactant: C=C(C)CNC(=O)CS(C)=O
product: C=C(C)CN=C=O.[CH2-][S+](C)O
barrier: 57.0 ± 0.8 kcal/mol

reactant: C=C(C)CNC(=O)CS(C)=O
product: C=C(C)COC(=N)CS(C)=O
barrier: 57.8 ± 0.8 kcal/mol

reactant: C=C(C)CNC(=O)CS(C)=O
product: C=C(C)CN/C(O)=C\S(C)=O
barrier: 57.9 ± 0.8 kcal/mol

reactant: C=C(C)CNC(=O)CS(C)=O
product: CS(=O)/C=C(/[O-])[NH+]1CC1(C)C
barrier: 60.1 ± 1.0 kcal/mol

reactant: C=C(C)CNC(=O)CS(C)=O
product: C=C1CNC(O)(CS(C)=O)C1
barrier: 66.6 ± 0.8 kcal/mol

reactant: C=C(C)CNC(=O)CS(C)=O
product: CS(=O)CC1=NCC(C)(C)O1
barrier: 70.0 ± 0.8 kcal/mol